Calculated relative energies of isomers, kJ/mol (electronic energies, gas phase; best shapes found; machine-learned potential, ±3 kJ/mol)

isomer,energy
C=CCN1BOCC1CCl,0
C=C(CCl)N1BCC(O)C1,76
OCC(CCl)N1BC=CC1,84
OCC(CCl)N1BCC=C1,87
Cl[C@H]1CCO[C@H]2CBN1C2,112
Cl/C=C/COC1CBNC1,120
ClC[C@H]1CO[C@H]2CBN1C2,158

---

isomer,energy
CSN(C)C(=O)CBr,0
CSN(C)CC(=O)Br,40
CSN(C)/C=C(/O)Br,129

---

isomer,energy
CC(/N=C(/F)C=O)NC=O,0
CC1NCON=C(F)C1=O,174
CC1NCON1C(F)=C=O,294

---

isomer,energy
CC1CCC=NC1,0
CC1(C)C=CNC1,23
C=C1CNC(C)C1,40
C=C(C)CCC=N,63
C=C(C)C/N=C/C,73
C=CNCC(=C)C,91

---

isomer,energy
N#CC1COC(CCl)=N1,0
C=CN=C=NC(=O)CCl,64
[C-]#[N+]C1COC(CCl)=N1,84
ClCC1=NC2=NC2CO1,203

---

isomer,energy
C=C1[SiH2]C[C@](C)(N)[C@H]1C,0
C=C[C@H]1CC[C@H](N)C[SiH2]1,0
C=C[C@]1(C)C[C@H](N)C[SiH2]1,20
C=C[C@]1(C)C[C@@H](N)C[SiH2]1,21
C=C1CCNC(C)C[SiH2]1,26
C=CC(C)[SiH2]CC(C)=N,35
C=C[C@]1(C)N[C@H](C)C[SiH2]1,46
C=CC(=C)[SiH2]CC(C)N,62
C=C[C@]1(C)[SiH2][C@H]1[C@H](C)N,143